Substituent effects on [R]CN=C=O with silane (addition), calculated (gas phase, electronic energies; relative to separate molecules; closed-shell steps only; lowest routes found; ±0.6 kcal/mol)

R = fluoro: O=C=NCF.[SiH4] → O/C([SiH3])=N/CF

| R | barrier (kcal/mol) | reaction energy (kcal/mol) |
|---|---|---|
| isopropyl | 71 | -6 |
| H | 71 | -5 |
| acetamido | 72 | -6 |
| 4-pyridyl | 72 | -7 |
| chloromethyl | 72 | -7 |
| cyanomethyl | 73 | -9 |
| fluoro | 73 | -9 |
| trifluoromethyl | 73 | -8 |
| dimethylamino | 75 | -9 |